Isomers by computed energy, kJ/mol (gas phase, electronic energies; best shapes found; machine-learned potential)

| isomer | energy |
|---|---|
| NC/C(CC(F)F)=N\O | 0 |
| NCC(CC(F)F)N=O | 75 ± 3 |
| [NH2+]=CC(CC(F)F)N[O-] | 186 ± 9 |

| isomer | energy |
|---|---|
| C/C(Cl)=N/C1=CCOC1 | 0 |
| C/C(Cl)=C/COCC#N | 10 ± 3 |
| C[C@]1(Cl)N=C2COC[C@H]21 | 91 ± 3 |
| C[C@]1(Cl)NC2=COC[C@H]21 | 107 ± 3 |
| C[C@]1(Cl)N2[C@H]3COC[C@]321 | 148 ± 3 |

| isomer | energy |
|---|---|
| C=C/C(=C\C=S)OC | 0 |
| COC1=CC/C1=C\S | 57 ± 2 |
| C=CC(=C=CS)OC | 88 ± 2 |
| C/C=C(\C#CS)OC | 92 ± 2 |
| C#C/C(=C\CS)OC | 98 ± 2 |
| C/C=C(/OC)C1=CS1 | 153 ± 2 |

| isomer | energy |
|---|---|
| SC1=CC=NCC1 | 0 |
| S=C1CC=NCC1 | 3 ± 2 |
| S[C@]12CC=N[C@H]1C2 | 48 ± 2 |
| [C-]#[N+]CCC(C)=S | 74 ± 2 |
| C=NC1CC(=C)S1 | 88 ± 2 |
| [S-]C1CC=[N+]=CC1 | 183 ± 9 |